Calculated relative energies of isomers, eV (electronic energies, gas phase; best shapes found; ±0.03 eV)

C=C/C=C(\C=C=O)NN ≈ N/N=C(/C=C=O)C1CC1 < NNC(=C=C=O)C1CC1
0.00, 0.00, 0.48